[1,5] shift of a group, calculated (gas phase, no zero-point energy; closed-shell steps only; from a machine-learned potential)

barrier in eV
C#CC(C)(C)/C=N/C=C | C#CC/C=N/C=C(C)C | 4.17 ± 0.03
CCCC(Br)c1ccco1 | CCC/C=C1/C=CC(Br)O1 | 1.84 ± 0.03
CC1(O)C=NC=C1N=O | CC1=CN=CC1(O)N=O | 2.51 ± 0.03
CCC(Br)c1ccco1 | CC/C=C1/C=CC(Br)O1 | 1.82 ± 0.03
C=C1N=C(C)C[SiH]1O | C=C(C)/N=C1/C[SiH]1O | 2.67 ± 0.02
C/C(=N/S)C(C)OCl | C/C(=N/[SH+]Cl)C(C)[O-] | 2.16 ± 0.09
CC1=C(N)C(=S)COC1O | CC1=COCC(SO)=C1N | 2.59 ± 0.03
FC1(C#CC=S)CO1 | FC1=C=C=CSOC1 | 2.45 ± 0.03
OCC1N=CC=C1F | OCC1(F)C=CN=C1 | 1.63 ± 0.02
CN=C=C/C(CS)=N\C(C)C | C/C=N/C(=C\C(C)=N\C)CS | 2.51 ± 0.03